Computed reactions, easiest found (gas phase, no zero-point energy; reactants and products apart; closed-shell steps only)

product, barrier, reaction energy (eV)

**BC(=C)C(C)C.COC(P)=S**
BC(CSC(=P)OC)C(C)C	0.90 ± 0.03	-0.14 ± 0.03
BC(CC(P)(S)OC)=C(C)C	1.43 ± 0.03	-0.28 ± 0.03
BC(CPC(=S)OC)C(C)C	2.20 ± 0.04	-0.90 ± 0.03
C.C=C(BOC(P)=S)C(C)C	2.28 ± 0.03	-1.93 ± 0.03

* * *

**C=NC(C)(C)[C@@H]1O[C@H]2O[C@H]21**
C=NC(C)(C)C1OCC1=O	1.61 ± 0.03	-1.22 ± 0.03
C=NC(C)(C)/C=C/OC=O	1.81 ± 0.03	-1.86 ± 0.03
C=NC(C)(C)[C@@H]1O[C@@H]1C=O	1.96 ± 0.03	-0.93 ± 0.03
C=NC(C)(C)C(=O)CC=O	2.20 ± 0.03	-1.97 ± 0.03

* * *

**NC(O)(/C=C/O)C[SiH3]**
N.O=C(/C=C/O)C[SiH3]	1.80 ± 0.02	+0.09 ± 0.02
NC(=C\[SiH3])/C=C/O.O	2.32 ± 0.02	+0.35 ± 0.02
N.O/C=C/C(O)=C/[SiH3]	2.74 ± 0.02	+0.44 ± 0.02
C=CO.NC(=O)C[SiH3]	2.97 ± 0.02	-0.15 ± 0.02

* * *

**CC1=C(F)CPO1**
CC(=O)C1(F)CP1	2.16 ± 0.02	+0.51 ± 0.02
CC1=C(F)C=[PH2]O1	3.10 ± 0.02	+1.78 ± 0.02
Cc1opcc1F.[H][H]	3.61 ± 0.02	+0.59 ± 0.02
C=C=C(F)CPO	3.79 ± 0.02	+1.14 ± 0.02
C=C1OPC=C1F.[H][H]	3.82 ± 0.02	+1.43 ± 0.02

* * *

**COC1=NN(C)CN1C**
C=NCN(C)C(=N)OC	3.28 ± 0.03	-0.45 ± 0.03
CN1CN(C)C2(CO2)N1	3.33 ± 0.03	+0.93 ± 0.03

* * *

**C=C[C@@H]1C=C[C@H](O)NO1**
C/C=C\C=C/C(O)N=O	1.88 ± 0.03	+0.50 ± 0.03
C=CC(/C=C\C=O)ON	2.04 ± 0.03	+0.50 ± 0.03
C=CC1C=CC=NO1.O	2.47 ± 0.03	+0.28 ± 0.03
C=C[C-]1C=CC(O)[NH2+]O1	2.47 ± 0.03	+1.86 ± 0.03
C=CC(O)/C=C\C(=N)O	2.89 ± 0.09	-1.48 ± 0.03
C#C.OC1CC=CON1	3.25 ± 0.03	+1.64 ± 0.03
C=CC(C=C)ONC=O	3.66 ± 0.03	+0.19 ± 0.03
C1=C[C@H]2NO[C@@H]1CCO2	3.67 ± 0.03	-0.01 ± 0.03
C[C@@H]1[C@@H]2C=C[C@H](O)N1O2	3.86 ± 0.03	+0.44 ± 0.03